[1,5] hydrogen shift: 16 computed examples (gas phase, electronic energies; closed-shell steps only; machine-learned potential, ±0.03 eV)

(barrier; eV)
CC/C=C(\S)NCS>>CCC/C(S)=[NH+]/C[S-]  1.40
C/N=C1\C(=C=O)[C@@H](C)[C@@H]1F>>C=NC1=C(C=O)[C@@H](C)[C@@H]1F  1.42
CCC1=C(F)C(C)C=C1F>>CCC1=C(F)CC(C)=C1F  1.48
OC1=CC2=C(C(=S)CC2)C1S>>OC1=C(S)C2C(=S)CCC2=C1  1.64
OC1=CC2=C(C(=S)CC2)C1S>>OC1C=C2CCC(=S)C2=C1S  1.67
C=N/C(C#N)=N\N>>C/N=C(/C#N)N=N  1.72
S=C(S)C(Br)=C1CC1>>SC(S)=C(Br)C1=CC1  1.72
C=C(C)N(C)C(=N)N>>CC(C)=[N+](C)C(=N)[NH-]  1.84
CSC#CC(Br)=C1[C@@H]2[C@@H]1N2O>>CSC=C=C(Br)C1=C2C1N2O  2.28
C=C=C=C(F)C(O)CBr>>CC#C/C(F)=C(/O)CBr  2.57
CC(C)=C(C#N)C#CC=O>>C=C(C)C(=C=N)C#CC=O  2.76
FCC#C/C(=C/S)NP>>FC=C=C=C(CS)NP  2.77
CC/C=C(\F)C=N>>C/C=C/C(F)=C\N  3.10
C=CC#CC1=C2[C@@H]1[C@@H]2C>>C=CC=C=C1C2=C1C2C  3.36
C=C(P)C1=C(Cl)CCO1>>C/C(P)=C1/OCC=C1Cl  3.78
O=C1CCC=C1CCl>>OC1=C(CCl)C=CC1  4.33